Computed reactions, easiest found (electronic energies, gas phase; reactants and products apart; closed-shell steps only; machine-learned potential)

Start: CNC(NO)C(C)=C=O
→ CN[C@@H]1NOC(=O)[C@@H]1C: activation energy 49.8 ± 0.6 kcal/mol, reaction energy -29.9 ± 0.6 kcal/mol
→ CNC(O)NC(C)=C=O: activation energy 62.5 ± 0.6 kcal/mol, reaction energy -28.9 ± 0.6 kcal/mol
→ C/C(C=O)=C/NO.C=N: activation energy 67.4 ± 0.7 kcal/mol, reaction energy 12.3 ± 0.7 kcal/mol

Start: COCC[C@@H](Cl)[C@@H](C)Cl
→ COC/C=C/C(C)Cl.Cl: activation energy 57.2 ± 0.6 kcal/mol, reaction energy 20.7 ± 0.6 kcal/mol
→ C=CC(Cl)CCOC.Cl: activation energy 61.0 ± 0.6 kcal/mol, reaction energy 21.9 ± 0.6 kcal/mol
→ COCC/C=C(\C)Cl.Cl: activation energy 62.4 ± 0.6 kcal/mol, reaction energy 19.9 ± 0.6 kcal/mol
→ C/C=C(/Cl)CCOC.Cl: activation energy 64.2 ± 0.6 kcal/mol, reaction energy 21.3 ± 0.6 kcal/mol
→ C=C[C@@H](Cl)[C@@H](C)Cl.CO: activation energy 68.9 ± 0.6 kcal/mol, reaction energy 19.0 ± 0.6 kcal/mol
→ C[C@@H](Cl)[C@](C)(Cl)CCO: activation energy 104.8 ± 0.6 kcal/mol, reaction energy -9.7 ± 0.6 kcal/mol

Start: CCOC=S.FC1O[SiH2]1
→ CCO/C=[S+]/[SiH2]C([O-])F: activation energy 15.3 ± 0.6 kcal/mol, reaction energy 13.8 ± 0.6 kcal/mol
→ C=S.CCO[Si@@H]1O[C@@H]1F: activation energy 28.3 ± 0.7 kcal/mol, reaction energy -25.5 ± 0.6 kcal/mol
→ CCC(F)O[SiH2]OC=S: activation energy 47.4 ± 0.6 kcal/mol, reaction energy -84.4 ± 0.6 kcal/mol

Start: C[C@@H](N)[C@H](P)CN
→ C=C(P)C(C)N.N: activation energy 60.3 ± 0.5 kcal/mol, reaction energy 14.3 ± 0.5 kcal/mol
→ C/C=C(/P)CN.N: activation energy 61.6 ± 0.5 kcal/mol, reaction energy 16.1 ± 0.5 kcal/mol
→ C=CC(C)N.NP: activation energy 62.6 ± 0.5 kcal/mol, reaction energy 15.8 ± 0.5 kcal/mol
→ CC(N)C=P.CN: activation energy 77.7 ± 0.5 kcal/mol, reaction energy 24.5 ± 0.5 kcal/mol
→ C.N=CC(P)CN: activation energy 86.7 ± 2.1 kcal/mol, reaction energy 16.6 ± 0.5 kcal/mol
→ CC=N.NCCP: activation energy 103.2 ± 0.5 kcal/mol, reaction energy 18.9 ± 0.5 kcal/mol

Start: C=C1B2CC21N=O
→ C=BC(=C)C#[N+][O-]: activation energy 14.7 ± 0.5 kcal/mol, reaction energy -30.1 ± 0.5 kcal/mol
→ C=C=BC(=C)N=O: activation energy 22.1 ± 0.5 kcal/mol, reaction energy -10.8 ± 0.5 kcal/mol
→ C=C1BC=C1N=O: activation energy 30.6 ± 0.5 kcal/mol, reaction energy -29.7 ± 2.1 kcal/mol

Start: CC/N=C(\S)C(N)F
→ CC/N=C(\S)C=N.F: activation energy 42.8 ± 0.6 kcal/mol, reaction energy 12.9 ± 0.6 kcal/mol
→ C/C=N\C(=S)C(N)F.[H][H]: activation energy 52.4 ± 0.6 kcal/mol, reaction energy 30.3 ± 0.6 kcal/mol
→ C.C=NC(=S)C(N)F: activation energy 61.0 ± 0.6 kcal/mol, reaction energy 20.1 ± 0.6 kcal/mol
→ CCN=C=C(N)F.S: activation energy 66.1 ± 0.6 kcal/mol, reaction energy 43.8 ± 0.6 kcal/mol
→ CCNC(=S)C(N)F: activation energy 66.3 ± 0.6 kcal/mol, reaction energy -12.1 ± 0.6 kcal/mol